Isomers by computed energy, kcal/mol (gas phase, no zero-point energy; best shapes found; from a machine-learned potential, ±0.6 kcal/mol)

isomer,energy
CCC(C)(N=O)C(=P)NC,0
CCC(C)(N=O)/C(P)=N/C,3
CCC1(C)/C(=N/C)P[NH+]1[O-],9

---

isomer,energy
C/C=C(\NC)C(N)O,0
CC[C@]1(NC)N[C@@H]1O,13
CC/C(=[NH+]/C)C(N)[O-],32

---

isomer,energy
C=C(C)C/C=C/NC,0
C/N=C/C1CC1(C)C,1
CN/C=C1/CC1(C)C,17

---

isomer,energy
C[C@@H]1C[C@@](N)(F)O1,0
C[C@@H](O)[C@@H](F)C=N,6
C[C@H]1O[C@H](N)[C@@H]1F,13

---

isomer,energy
CC(C)=NC(=O)NC#N,0
CC(C)=N/C(O)=N\C#N,5
C=C(C)N/C(O)=N\C#N,10
CC1(C)N=C(O)N1C#N,23

---

isomer,energy
CC(C)=C(N)C=S,0
CC(C)C(=N)C=S,4
C[C@H]1C[C@]1(N)C=S,13
CC(C)C(N)=C=S,14
C[C@H]1C[C@@]1(N)C=S,14
CC(C)C(=N)[C]S,49

---

isomer,energy
CN[C@H]1OC(C)(C)C(=O)[C@@H]1Cl,0
CN/C=C(/Cl)C(=O)C(C)(C)O,3
C/N=C/C(Cl)C(=O)C(C)(C)O,6
C/N=C/[C@H](Cl)[C@@]1(O)OC1(C)C,22

---

isomer,energy
C=NC1=CC(=O)C(=N)C1,0
C=NC1=CC2NOC2=C1,88
C=NC1=CC2=C(C1)NO2,92

---

isomer,energy
CCC(O)N=O,0
C=CC(O)NO,1
OC1CCN1O,2
[O-][NH+]1CCC1O,20
O=NCC[CH-][OH2+],86

---

isomer,energy
CC/N=C(\N)CCC=N,0
C=CNC/C(N)=N/CC,6
CCN(C(C)=N)C1CN1,19
C=C(N)N(CC)C1CN1,29